Computed reactant, transition state and product (electronic energies, gas phase; ±0.5 kcal/mol)

COC[SH+]C(C)=O → C[OH+]CSC(C)=O ([1,3] hydrogen shift)

Reactant (Å):
C -0.6 1.9 -1.3
O -0.5 0.7 -0.6
C -1.0 0.8 0.7
S -0.8 -0.8 1.5
H -0.2 1.7 -2.3
H 0.1 2.6 -0.8
H -1.6 2.3 -1.4
H -2.0 1.1 0.8
H -0.3 1.5 1.3
H -1.4 -1.5 0.5
C 1.4 -2.2 0.1
C 1.2 -1.0 0.9
O 1.8 -0.1 1.3
H 0.8 -2.1 -0.9
H 2.4 -2.3 -0.1
H 1.0 -3.1 0.6

Transition state (Å), 18 kcal/mol above it:
C -1.3 2.0 -1.5
O -0.5 1.0 -0.8
C -0.5 1.0 0.6
S -0.7 -0.8 0.9
H -1.2 1.8 -2.5
H -0.9 3.0 -1.2
H -2.3 1.9 -1.1
H -1.3 1.6 1.0
H 0.5 1.4 1.0
H -0.7 -0.3 -0.6
C 1.4 -2.7 0.7
C 1.2 -1.2 0.9
O 2.0 -0.3 1.0
H 1.2 -2.9 -0.4
H 2.5 -2.9 0.9
H 0.7 -3.2 1.3

Product (Å), at -5 kcal/mol:
C -0.9 2.3 -1.5
O -0.6 0.9 -1.0
C -0.8 0.6 0.5
S -0.8 -1.1 0.8
H -0.7 2.3 -2.5
H -0.2 2.9 -0.9
H -1.9 2.5 -1.2
H -1.7 1.1 0.8
H 0.1 1.1 0.9
H -1.2 0.2 -1.5
C 1.5 -2.7 1.0
C 1.1 -1.3 0.8
O 1.8 -0.3 0.6
H 1.2 -3.3 0.2
H 2.5 -2.7 1.2
H 0.9 -3.1 1.9

Changing bonds at start, saddle and product (Å; atoms numbered as listed): S4-H10 1.34, 1.57, 2.65; O2-H10 2.57, 1.35, 0.97